Computed barriers and reaction energies (gas phase, electronic energies; products apart; closed-shell steps only; from a machine-learned potential, ±1 kcal/mol)

N/C=C\[C:1](=[O:2])[O:3][CH2:4]c1ccc(Cl)cc1 → Clc1ccc([CH:4]=[O:3])cc1.N/C=C\[C:1][OH:2] (fragmentation): broken C1–O3, C4–H5; formed O2–H5; barrier 96.9 kcal/mol, energy change +87.8 kcal/mol